Ring closure (ring of 5), calculated (gas phase, electronic energies; machine-learned potential)

barrier, reaction energy in kJ/mol
CC(=N)NC=C=O | Cc1[nH]c([O-])c[nH+]1 | 73 ± 2 | -88 ± 2
C=C=NC(C=N)OC | C=C1[N-]C(OC)C=[NH+]1 | 76 ± 2 | 40 ± 3
CN(C)CCCC(=O)N=[N+]=[N-] | CN(C)CCCc1nnno1 | 78 ± 3 | 53 ± 3
CC(C)CCCC(=O)N=[N+]=[N-] | CC(C)CCCc1nnno1 | 79 ± 3 | 53 ± 3
CSCCCC(=O)N=[N+]=[N-] | CSCCCc1nnno1 | 81 ± 3 | 58 ± 3
C=C=C(C=N)N=C | C=C=C1C=[NH+]C[N-]1 | 126 ± 2 | 101 ± 9
[N-]=[N+]=NC(=O)CCCCl | ClCCCc1nnno1 | 80 ± 3 | 60 ± 3
C#CN(C=C)CN | NC[N+]1=CCC=[C-]1 | 184 ± 2 | 43 ± 2
N/C=N/C(=O)NC=C=O | N/C=[N+]1/C(=O)NC=C1[O-] | 18 ± 3 | -28 ± 3